Calculated reactions, lowest barriers found (gas phase, no zero-point energy; machine-learned potential)

C[C@@H]1[SiH2]COC[C@H]1C=O
- C[C@@H]1[SiH2]O[C@@H]2COC[C@H]12: barrier 54.4 ± 0.6 kcal/mol; ΔE -33.3 ± 0.7 kcal/mol
- C=C[SiH2]COC/C=C/O: barrier 56.9 ± 0.6 kcal/mol; ΔE 26.3 ± 0.6 kcal/mol
- C[C@H]1[C@H]2COC[Si@@H]1OC2: barrier 58.5 ± 0.6 kcal/mol; ΔE -30.8 ± 0.6 kcal/mol
- C[C@H]1[C@H](C=O)CO[Si@@H]1C: barrier 61.4 ± 0.6 kcal/mol; ΔE -45.8 ± 0.6 kcal/mol
- C=C(C=O)C(C)[SiH2]CO: barrier 62.5 ± 0.6 kcal/mol; ΔE 4.2 ± 0.6 kcal/mol
- C[SiH2]C(C)C(C=O)C=O: barrier 81.1 ± 2.1 kcal/mol; ΔE -6.4 ± 0.6 kcal/mol